CC(=O)NCN=C=O with 10 partners: lowest calculated barriers found (gas phase, electronic energies; reactants and products apart; closed-shell steps only; ±0.8 kcal/mol)

- silane → CC(=O)NCN([SiH3])C=O (barrier 33 kcal/mol, reaction energy -36 kcal/mol)
- phosphine → CC(=O)NCN(P)C=O (barrier 57 kcal/mol, reaction energy -20 kcal/mol)
- formonitrile oxide → CC(=O)NCn1cnoc1=O (barrier 21 kcal/mol, reaction energy -56 kcal/mol)
- pyrrole → CC(=O)N/C=N\C(=O)C1CC=CN1 (barrier 41 kcal/mol, reaction energy 4 kcal/mol)
- trimethylamine → CC(=O)NC/N=C(/O)CN(C)C (barrier 83 kcal/mol, reaction energy -7 kcal/mol)
- dimethylamine → CC(=O)NC/N=C(/O)N(C)C (barrier 30 kcal/mol, reaction energy -7 kcal/mol)
- ethanol → CCOC(C)=O.NCN=C=O (barrier 42 kcal/mol, reaction energy -1 kcal/mol)
- cyclopentadiene → CC(=O)NCN1C(=O)[C@H]2C=C[C@@H]1C2 (barrier 31 kcal/mol, reaction energy -18 kcal/mol)
- methyl azide → CC(=O)NCn1c(=O)nnn1C (barrier 43 kcal/mol, reaction energy -11 kcal/mol)
- methyl vinyl ether → COCCC(=O)/N=C/NC(C)=O (barrier 33 kcal/mol, reaction energy -18 kcal/mol)